Calculated reactions (electronic energies, gas phase; closed-shell steps only)

From O=P(O)(O)OCCCCC(F)(F)F
1. O=P([O-])(O)[OH+]CCCCC(F)(F)F; activation energy 44 ± 1 kcal/mol  ([1,3] hydrogen shift)
2. O=P([O-])([OH2+])OCCCCC(F)(F)F; activation energy 48 ± 1 kcal/mol  ([1,3] hydrogen shift)
3. C=CCCC(F)(F)F.O=P(O)(O)O; activation energy 48 ± 1 kcal/mol
4. O=CCCCC(F)(F)F.O=[PH](O)O; activation energy 97 ± 1 kcal/mol
5. O[PH]1(O)OCCC(CC(F)(F)F)O1; activation energy 121 ± 1 kcal/mol
From C=CCCCCP(=O)(O)O
1. C=CCCCCP(=O)=O.O; activation energy 48 ± 1 kcal/mol  (loss of water)
2. C=CCC1CCP1(O)(O)O; activation energy 69 ± 1 kcal/mol
3. C=CCCCC=P(O)(O)O; activation energy 69 ± 1 kcal/mol
4. C=CCCCC.O=P(=O)O; activation energy 70 ± 1 kcal/mol
5. C=CCC=C.C=P(O)(O)O; activation energy 87 ± 1 kcal/mol
From CCCCOOC
1. CCCC=O.CO; activation energy 41 ± 2 kcal/mol  (loss of methanol)
From NCCCCN[N+](=O)[O-]
1. NCCCC/N=[N+](\[O-])O; activation energy 42 ± 1 kcal/mol  ([1,3] hydrogen shift)
2. N=CCCCN.O=NO; activation energy 56 ± 1 kcal/mol
3. C=CCCN.N=[N+]([O-])O; activation energy 60 ± 1 kcal/mol
From CC(=O)OCCCCOO
1. C=CCCOO.CC(=O)O; activation energy 55 ± 1 kcal/mol  (loss of acetic acid)
2. C=C=O.OCCCCOO; activation energy 78 ± 1 kcal/mol  (loss of ketene)
From CC(=O)OCCCCN=[N+]=[N-]
1. CC(=O)OCCCC=N.N#N; activation energy 42 ± 2 kcal/mol  (loss of nitrogen)
2. C=NCCCOC(C)=O.N#N; activation energy 45 ± 2 kcal/mol  (loss of nitrogen)
3. C=CCCOC(C)=O.[N-]=[N+]=N; activation energy 46 ± 1 kcal/mol
4. C=CCCN=[N+]=[N-].CC(=O)O; activation energy 55 ± 1 kcal/mol  (loss of acetic acid)
5. CC(=O)OCCC/C=N/N=N; activation energy 59 ± 1 kcal/mol  ([1,4] hydrogen shift)
6. CC(=O)OCCC/C=N\N=N; activation energy 65 ± 1 kcal/mol  ([1,4] hydrogen shift)
From CS(=O)(=O)CCCCC(=O)OO
1. C=S(=O)(O)CCCCC(=O)OO; activation energy 64 ± 1 kcal/mol  ([1,3] hydrogen shift)
2. CS(=O)(O)=CCCCC(=O)OO; activation energy 64 ± 1 kcal/mol  ([1,3] hydrogen shift)
3. CS1(=O)(O)CCC1CC(=O)OO; activation energy 80 ± 1 kcal/mol
4. C=CCC(=O)OO.C=S(C)(=O)O; activation energy 89 ± 1 kcal/mol
From [N-]=[N+]=NCCCCCO
1. N#N.N=CCCCCO; activation energy 43 ± 2 kcal/mol  (loss of nitrogen)
2. C=NCCCCO.N#N; activation energy 44 ± 2 kcal/mol  (loss of nitrogen)
3. C=CCCCO.[N-]=[N+]=N; activation energy 45 ± 1 kcal/mol
4. N=N/N=C/CCCCO; activation energy 59 ± 1 kcal/mol  ([1,4] hydrogen shift)
5. N=N/N=C\CCCCO; activation energy 63 ± 1 kcal/mol  ([1,4] hydrogen shift)